O=C1C=CC(=O)C(B(O)O)=C1 with 9 partners: lowest calculated barriers found (electronic energies, gas phase; relative to separate molecules)

| partner | products | barrier (kJ/mol) | reaction energy (kJ/mol) |
|---|---|---|---|
| aniline | NC1=C[C@H]2C=C[C@@H]1[C@@H]1C(=O)C=CC(=O)[C@]21B(O)O | 98 ± 6 | +32 ± 5 |
| methylamine | CNC1(O)C=CC(=O)C=C1B(O)O | 112 ± 4 | -26 ± 4 |
| phosphaethene | C=PC1CC(=O)C=C(B(O)O)C1=O | 105 ± 4 | -99 ± 4 |
| methylborane | CBC1(B(O)O)CC(=O)C=CC1=O | -5 ± 4 | -130 ± 4 |
| hydroxyborane | O=C1C=CC(OBO)C=C1B(O)O | 60 ± 4 | -206 ± 4 |
| dimethylamine | CN(C)C1(O)C=CC(=O)C(B(O)O)=C1 | 109 ± 4 | -39 ± 4 |
| methanethiol | CSC1(O)C=CC(=O)C=C1B(O)O | 140 ± 9 | -22 ± 4 |
| nitrone | CN1COC2(C=CC(=O)C(B(O)O)=C2)O1 | 26 ± 4 | -57 ± 4 |
| silane | O=C1C=CC(O[SiH3])C=C1B(O)O | 165 ± 4 | -150 ± 4 |